Isomers by computed energy, kcal/mol (gas phase, electronic energies; best shapes found; ±0.6 kcal/mol)

N=C([O-])CC(=O)O < NC(=O)/C=C(/[O-])O < O=C1CC([O-])(O)N1
0.0, 3.0, 34.9

N=Cc1ccc(N)cc1 < N=CC1=CCC(=N)C=C1 < N=CC1C=CC(=N)C=C1
0.0, 26.9, 31.3

O=C1C=CC2=C(S1)C2=O < O=C=C1SC(=O)C2C=C12 < O=C1S[C@]23C(=O)[C@]24[C@@H]1[C@H]43
0.0, 32.3, 41.8

N=C/C(=C\C=O)CF < O=C[C@H]1N=C[C@H]1CF < FCC1C=CON=C1 < FCC1=CC2ON2C1
0.0, 14.7, 26.2, 40.4

C[C@H]1N[C@@H](S)[C@@](C)(O)O1 < CC(=O)OCCNCS < C[C@]1(O)OCCN[C@H]1S < CC(=O)C(S)NCCO < C[C@]1(O)OCC[NH2+][C@H]1[S-] < C/C(O)=C(\S)NCCO < C=C(O)C(S)NCCO
0.0, 2.9, 4.3, 10.6, 17.6, 22.5, 24.9

CSCN/C=C\C=O < CSC/N=C/C=C\O < CSCO/C=C\C=N
0.0, 4.4, 20.4